Isomers by computed energy, kcal/mol (gas phase, no zero-point energy; best shapes found; ±0.6 kcal/mol)

| isomer | energy |
|---|---|
| C/N=C1\CCN1 | 0.0 |
| CNC1=NCC1 | 0.2 |
| C=[NH+]C(=C)[N-]C | 38.7 |

---

| isomer | energy |
|---|---|
| CC(=O)C(C#N)C[SiH2]Br | 0.0 |
| C[C@@H]1O[SiH2][C@@H](Br)[C@@H]1C#N | 4.8 |
| CC(=O)[C@H](Br)[C@H]([SiH3])C#N | 36.4 |
| CC(=O)[C@@H](C#N)[C@@H]([SiH3])Br | 38.6 |
| C/C(O)=C(\C#N)C([SiH3])Br | 40.4 |
| C=C(O)[C@@H](C#N)[C@@H]([SiH3])Br | 49.5 |
| CC(=O)[C@@]1([C@@H]([SiH3])Br)C=N1 | 74.6 |

---

| isomer | energy |
|---|---|
| ClCN1CCNC1 | 0.0 |
| C=NCCNCCl | 10.5 |
| C=NCNCCCl | 11.9 |
| C=NCN(C)CCl | 13.5 |
| ClC[NH+]1C[CH-]NC1 | 78.8 |

---

| isomer | energy |
|---|---|
| CC(/N=[NH+]/N(C)[O-])OCl | 0.0 |
| CC(/N=[NH+]\N(C)[O-])OCl | 6.5 |
| C/N=[NH+]/N([O-])C(C)OCl | 7.7 |
| C/N=[NH+]\N([O-])C(C)OCl | 8.2 |
| CC(OCl)N1NN(C)O1 | 34.3 |

---

| isomer | energy |
|---|---|
| C[C@@H]1NCS[C@H]1[C@](C)(N)ON | 0.0 |
| C/C=N/CSCC(C)(N)ON | 14.8 |
| C=N[C@@H](C)[C@@H](S)[C@](C)(N)ON | 22.6 |

---

| isomer | energy |
|---|---|
| CO[C@H]1CCO[C@@H]1C(N)=S | 0.0 |
| CO[C@@H]1COC[C@H]1C(N)=S | 4.8 |
| CO[C@H]1[C@H]2CO[C@@H]1[C@@]2(N)S | 35.4 |
| CO[C@H]1[C@H]2CO[C@@H]1[C@@]2([NH3+])[S-] | 53.2 |
| CO[C@@H]1[CH-][OH+]C[C@H]1C(=N)S | 88.7 |